Calculated relative energies of isomers, kJ/mol (electronic energies, gas phase; best shapes found)

F[SiH2]CC1=COSO1  0
FC=C=COSO[SiH3]  212 ± 2
FC([SiH3])C1=COSO1  247 ± 2
O=C/C(=[O+]\[S-])C(F)[SiH3]  318 ± 9